Computed reactions and their energies (gas phase, electronic energies; relative to separate molecules; ±2 kJ/mol)

CC#C/C=C/C.[SiH4]
1. CC=C=CC(C)[SiH3]; ΔE = -103 kJ/mol
2. CCC=C=C(C)[SiH3]; ΔE = -119 kJ/mol
3. C/C=C/C([SiH3])=C\C; ΔE = -170 kJ/mol